Calculated reactions and barriers (gas phase, electronic energies; reactants and products apart; closed-shell steps only; machine-learned potential)

reactant: OC1C[C:2](=[NH:1])O1.OCC=C=N[NH2:3]
product: OCC=C=N[NH:3][C@:2]1([NH2:1])C[C@@H](O)O1
bonds: broken N3-H4; formed N1-H4, C2-N3
barrier: 174 ± 4 kJ/mol
reaction energy: -72 ± 4 kJ/mol

reactant: N=C1CC([OH:1])O1.NN=[C:2]=[CH:3]CO
product: N=C1C[C@@H]([O:1][C@@H:3](CO)/[CH:2]=N\N)O1
bonds: broken O1-H4; formed O1-C3, H4-C2
barrier: 248 ± 4 kJ/mol
reaction energy: -113 ± 4 kJ/mol

* * *

reactant: CC/C(=C(\C)C(C)=[CH2:1])[CH3:2]
product: CCC(C(C)=C(C)[CH3:1])=[CH2:2]
bonds: broken C2-H3; formed C1-H3
barrier: 158 ± 2 kJ/mol
reaction energy: 1 ± 2 kJ/mol

* * *

reactant: C/N=[CH:1]/[C:2](C)(CN)[SH:3]
product: CN=[CH2:1].C[C:2](CN)=[S:3]
bonds: broken C1-C2, S3-H4; formed C1-H4
barrier: 249 ± 9 kJ/mol
reaction energy: 108 ± 2 kJ/mol

reactant: C/N=C/[C:1](CN)([CH3:2])[SH:3]
product: C/N=C/[C:1](CN)=[CH2:2].[SH2:3]
bonds: broken C1-S3, C2-H4; formed S3-H4
barrier: 268 ± 9 kJ/mol
reaction energy: 79 ± 2 kJ/mol

reactant: C/N=C/C(C)([SH:1])[CH2:2][NH2:3]
product: C/N=C/C(C)([SH:1])[CH:2]=[NH:3].[H:4][H:5]
bonds: broken S1-H4, C2-H5, N3-H6; formed S1-H6, H4-H5
barrier: 269 ± 2 kJ/mol
reaction energy: 130 ± 2 kJ/mol

reactant: CC(S)(C[NH2:3])/[CH:2]=[N:1]/C
product: C[C@]1(S)C[NH:3][C@@H:2]1[NH:1]C
bonds: broken N3-H4; formed N1-H4, C2-N3
barrier: 280 ± 3 kJ/mol
reaction energy: 46 ± 2 kJ/mol

reactant: C/N=C/[C:1](C)([SH:2])[CH2:3]N
product: C/N=C/[C:1](C)=[S:2].N[CH3:3]
bonds: broken C1-C3, S2-H4; formed C3-H4
barrier: 284 ± 9 kJ/mol
reaction energy: 83 ± 2 kJ/mol

reactant: C/N=C/[C:1](C)(S)[CH2:2][NH2:3]
product: C/N=C/[CH:1](C)S.[CH2:2]=[NH:3]
bonds: broken C1-C2, N3-H4; formed C1-H4
barrier: 417 ± 2 kJ/mol
reaction energy: 99 ± 2 kJ/mol

* * *

reactant: CC(C)(C)[CH:2](C#[CH:1])/[C:3](C)=[CH:4]/C
product: CC(C)(C)[CH:2]=C=[CH2:1].C[C:3]#[C:4]C
bonds: broken C2-C3, C4-H5; formed C1-H5
barrier: 300 ± 2 kJ/mol
reaction energy: 125 ± 2 kJ/mol

* * *

reactant: C=C1N[C:1]2(O)CC[N:2]12
product: C=C1[NH+]=[C:1](O)CC[N-:2]1
bonds: broken C1-N2
barrier: 112 ± 2 kJ/mol
reaction energy: 22 ± 2 kJ/mol

reactant: C1C[C:3]2([OH:4])N1C(=[CH2:1])[NH:2]2
product: C1C[C:3](=[O:4])N1C([CH3:1])=[NH:2]
bonds: broken N2-C3, O4-H5; formed C1-H5
barrier: 165 ± 3 kJ/mol
reaction energy: -184 ± 2 kJ/mol

reactant: C=C1N[C:1]2([OH:2])CC[N:3]12
product: C=C1N[C:1](=[O:2])CC[NH:3]1
bonds: broken C1-N3, O2-H4; formed N3-H4
barrier: 199 ± 2 kJ/mol
reaction energy: -219 ± 2 kJ/mol

reactant: C=C1N[C:1]2([OH:2])N1C[CH2:3]2
product: C=C1N[C:1](=[O:2])N1C[CH3:3]
bonds: broken C1-C3, O2-H4; formed C3-H4
barrier: 246 ± 2 kJ/mol
reaction energy: -142 ± 2 kJ/mol

* * *

reactant: Cl[C:1]1=[C:2]2[S:3][CH:4]12.N[C:5]1(C=S)C[CH2:6]1
product: N[C:5]1(C=S)C[CH2:6][CH:4]2[C:1]3(Cl)[C:2]#[S:3]321
bonds: broken C2-C4, C5-C6; formed C1-S3, S3-C5, C4-C6
barrier: 80 ± 3 kJ/mol
reaction energy: -203 ± 3 kJ/mol